Calculated reaction path (gas phase, no zero-point energy; machine-learned potential, ±0.6 kcal/mol)

BCC1(Cl)OB1OC → B/C=C(\Cl)B(O)OC

Start (Å)
B -1.11 -1.37 1.64
C 0.19 -1.58 0.81
C 0.24 -0.89 -0.52
Cl -0.96 -1.55 -1.64
O 1.61 -0.83 -1.15
B 1.00 0.35 -0.94
O 1.25 1.64 -1.13
C 0.27 2.62 -0.78
H -1.28 -2.03 2.61
H -1.91 -0.54 1.34
H 1.01 -1.20 1.44
H 0.41 -2.64 0.68
H -0.61 2.16 -0.34
H 0.72 3.31 -0.08
H -0.01 3.16 -1.69

Saddle point (Å), 37.7 kcal/mol above the start
B -0.87 -2.55 1.14
C -0.35 -1.50 0.15
C -0.21 -0.10 0.38
Cl -0.51 0.55 1.91
O -1.47 0.28 -1.43
B -0.39 0.83 -0.94
O 0.34 1.91 -1.30
C 1.50 2.30 -0.59
H -0.77 -3.70 0.87
H -1.41 -2.22 2.15
H 0.30 -1.82 -0.67
H -1.22 -1.06 -0.64
H 2.33 2.36 -1.29
H 1.76 1.59 0.20
H 1.34 3.28 -0.14

Product (Å), -30.9 kcal/mol from the start
B -0.20 -2.41 1.53
C -0.28 -1.50 0.29
C -0.51 -0.17 0.26
Cl -0.80 0.74 1.72
O -1.53 0.50 -1.98
B -0.56 0.72 -1.05
O 0.33 1.69 -1.32
C 1.42 1.99 -0.47
H 0.01 -3.57 1.39
H -0.33 -1.96 2.62
H -0.13 -1.93 -0.70
H -2.15 -0.18 -1.73
H 2.24 2.34 -1.09
H 1.75 1.12 0.10
H 1.13 2.77 0.23

Changing bonds at start, saddle and product (Å; atoms numbered as listed): C2–H12 1.09, 1.25, 3.05; C3–O5 1.50, 2.23, 2.56; O5–H12 2.84, 1.57, 0.96